Calculated relative energies of isomers, kcal/mol (gas phase, no zero-point energy; best shapes found; from a machine-learned potential, ±0.6 kcal/mol)

| isomer | energy |
|---|---|
| CS/C(=C\N)[C@@]1(C)S[C@@H]1F | 0.0 |
| CS/C(CN)=C(\C)C(F)=S | 0.4 |
| CSC(=C/N)/C(C)=C(/F)S | 2.2 |
| CS/C(CN)=C(\C)[C]SF | 27.8 |

---

| isomer | energy |
|---|---|
| CCC(=S)[C@@](C)(Cl)[C@H](N)S | 0.0 |
| CC[C@@H](SC)[C@@]1(Cl)S[C@@H]1N | 1.2 |
| CC/C(SC)=C(\Cl)C(N)S | 4.4 |
| CC/C(SC)=C(\Cl)C([NH3+])[S-] | 24.6 |

---

| isomer | energy |
|---|---|
| SC1=CNC=C=C1Cl | 0.0 |
| S=C1CNC=C=C1Cl | 18.8 |
| SC12CN=CC1=C2Cl | 30.3 |
| SC12CN1C=C=C2Cl | 57.5 |

---

| isomer | energy |
|---|---|
| CCNC1(C#N)CN1C | 0.0 |
| C=[N+](C)[C-](C#N)NCC | 11.2 |
| C=NCC(=C=N)NCC | 14.5 |

---

| isomer | energy |
|---|---|
| CC(C)[CH+]c1ccc(Cl)cc1 | 0.0 |
| C[C+](C)Cc1ccc(Cl)cc1 | 3.8 |
| C[CH+]CCc1ccc(Cl)cc1 | 21.4 |

---

| isomer | energy |
|---|---|
| CN[C@@]1(F)N=CC[C@H]1N | 0.0 |
| C/N=C(\F)C(N)CC=N | 10.9 |
| CNC(F)/N=C\CC=N | 21.0 |
| CN[C@@]1(F)N[C@@H]2C[C@H]1N2 | 23.4 |
| CN1N2CC[C@@H](N)[C@@]12F | 34.0 |
| C[NH2+][C@@]1(F)[N-]C=C[C@H]1N | 36.9 |
| CN[C@@]1(F)[N-]C=C[C@H]1[NH3+] | 41.1 |